Calculated reaction energies (electronic energies, gas phase; relative to separate molecules; closed-shell steps only; ±0.03 eV)

C1=CP2CC2S1.COC(=N)Cl

| product | reaction energy (eV) | kind |
|---|---|---|
| CO/C(Cl)=N/[C@@H]1CP2C[C@@H]2S1 | -0.63 | addition |
| CO/C(Cl)=N/[C@@H]1CS[C@H]2CP21 | -0.56 | addition |